Calculated reactions and barriers (electronic energies, gas phase; reactants and products apart; closed-shell steps only)

CC[C:3](C)(C#[C:4]CC)[CH2:2]C=[CH2:1] → CC[C:3](C)=C=[C:4](CC)[CH2:1]C=[CH2:2] ([3,3] sigmatropic shift): broken C2–C3; formed C1–C4; ΔE 0.0 ± 0.5 kcal/mol; activation energy 36.7 ± 0.5 kcal/mol

CCC#C[C:3](CC)([CH2:2]C=[CH2:1])[CH3:4] → C([CH3:1])=[CH2:2].CCC#C[C:3](CC)=[CH2:4] (loss of propene): broken C2–C3, C4–H5; formed C1–H5; ΔE +21.1 ± 0.4 kcal/mol; activation energy 57.9 ± 0.5 kcal/mol

CCC#C[C:3](C)([CH2:2]C=[CH2:1])[CH2:4]C → C([CH3:1])=[CH2:2].CCC#C/[C:3](C)=[CH:4]/C (loss of propene): broken C2–C3, C4–H5; formed C1–H5; ΔE +20.1 ± 0.5 kcal/mol; activation energy 58.7 ± 0.5 kcal/mol

CC(/C([CH3:1])=[CH:2]/N)[N:3]=[O:4] → C[C@@H]1C(=[CH2:1])[C@@H:2](N)[N:3]1[OH:4] (rearrangement): broken C1–H5; formed C2–N3, O4–H5; ΔE +3.9 ± 0.6 kcal/mol; activation energy 37.1 ± 0.6 kcal/mol

CC(/C(=C/N)[CH3:1])[N:2]=O → CC(C(C=[NH2+])=[CH2:1])[NH:2][O-] ([1,4] hydrogen shift): broken C1–H3; formed N2–H3; ΔE +27.0 ± 2.1 kcal/mol; activation energy 50.1 ± 2.1 kcal/mol

C/[C:1](=[CH:2]\N)[CH:3](C)N=[O:4] → C[C@@H:1]1[C@H:2](N)[O:4]N=[C:3]1C (rearrangement): broken C3–H5; formed C1–H5, C2–O4; ΔE -30.4 ± 0.6 kcal/mol; activation energy 51.4 ± 0.6 kcal/mol

C/C(=C\N)[CH:1](C)N=[O:2] → CC(=C\N)/[C:1](C)=N/[OH:2] ([1,3] hydrogen shift): broken C1–H3; formed O2–H3; ΔE -20.8 ± 0.6 kcal/mol; activation energy 62.5 ± 0.6 kcal/mol

CC[C@@:1]1([F:2])NCC[C@@:3]1(N)[Br:4] → CC[C@:1]1([Br:4])NCC[C@:3]1(N)[F:2] (rearrangement): broken C1–F2, C3–Br4; formed C1–Br4, F2–C3; ΔE -2.1 ± 0.7 kcal/mol; activation energy 25.5 ± 0.8 kcal/mol

C[CH2:1][C@@:2]1([F:3])NCC[C@@]1(N)Br → C/[CH:1]=[C:2]1\NCCC1(N)Br.[FH:3] (loss of hydrogen fluoride): broken C1–H4, C2–F3; formed F3–H4; ΔE +13.7 ± 0.7 kcal/mol; activation energy 29.8 ± 0.7 kcal/mol

CC[C@:1]1([F:2])[C@](N)(Br)CC[NH:3]1 → CC[C:1]1=[N:3]CCC1(N)Br.[FH:2] (loss of hydrogen fluoride): broken C1–F2, N3–H4; formed F2–H4; ΔE +8.4 ± 0.7 kcal/mol; activation energy 37.6 ± 0.7 kcal/mol

CC[CH:1]1S[S:4][CH2:3][O:2]1 → CC[CH:1]=S=[S:4].[O:2]=[CH2:3] (retro-[3+2] cycloaddition): broken C1–O2, C3–S4; ΔE +33.0 ± 0.5 kcal/mol; activation energy 38.3 ± 0.5 kcal/mol

C[CH2:1][CH:2]1OCS[S:3]1 → C/[CH:1]=[CH:2]\OCS[SH:3] (rearrangement): broken C1–H4, C2–S3; formed S3–H4; ΔE +15.3 ± 0.5 kcal/mol; activation energy 57.5 ± 0.5 kcal/mol

C[CH2:1][CH:2]1OCS[S:3]1 → C[CH:1]1[CH2:2]OCS[S:3]1 (rearrangement): broken C1–H4, C2–S3; formed C1–S3, C2–H4; ΔE -2.7 ± 0.5 kcal/mol; activation energy 83.3 ± 0.6 kcal/mol

C[CH2:1][CH2:2][O:3]C(C#N)=[O:4] → C[CH:1]=[CH2:2].N#CC(=[O:3])[OH:4] (loss of propene): broken C1–H5, C2–O3; formed O4–H5; ΔE +17.5 ± 0.6 kcal/mol; activation energy 51.1 ± 0.6 kcal/mol

N#C[C:3](=O)[O:2]CC[CH3:1] → N#C[C:3](=O)[CH2:1]CC[OH:2] (rearrangement): broken C1–H4, O2–C3; formed C1–C3, O2–H4; ΔE +8.9 ± 0.6 kcal/mol; activation energy 93.8 ± 0.6 kcal/mol

CC[CH2:1]OC(=O)[C:2]#[N:3] → CC[CH:1]1OC(=O)[C:2]1=[NH:3] (rearrangement): broken C1–H4; formed C1–C2, N3–H4; ΔE +8.4 ± 0.6 kcal/mol; activation energy 95.9 ± 0.6 kcal/mol

O/[N:4]=C1/CCOC[N:3]1[CH2:2][NH2:1] → O[NH:4]C1=[N:3]COCC1.[NH:1]=[CH2:2] (fragmentation): broken N1–H5, C2–N3; formed N4–H5; ΔE +21.7 ± 0.7 kcal/mol; activation energy 44.7 ± 0.8 kcal/mol

O/N=C1/CCOC[N:3]1[CH2:2][NH2:1] → O/N=C1/CCOC[NH:3]1.[NH:1]=[CH2:2] (fragmentation): broken N1–H4, C2–N3; formed N3–H4; ΔE +15.7 ± 0.7 kcal/mol; activation energy 57.2 ± 0.7 kcal/mol

NC[N:1]1COC[CH2:2]/C1=N/O → NC[NH+:1]1COC[CH:2]=C1[N-]O (hydrogen shift): broken C2–H3; formed N1–H3; ΔE +45.6 ± 0.7 kcal/mol; activation energy 79.0 ± 0.7 kcal/mol

NCN1COC[CH2:1]/[C:2]1=[N:3]/[OH:4] → NCN1COC[CH2:1][N:3]=[C:2]1[OH:4] (rearrangement): broken C1–C2, N3–O4; formed C1–N3, C2–O4; ΔE -34.5 ± 0.7 kcal/mol; activation energy 84.3 ± 0.7 kcal/mol

NC[N:1]1[CH2:2]OCC/[C:3]1=N/O → NC/[N:1]=[CH:2]/OCC/[CH:3]=N/O (rearrangement): broken N1–C3, C2–H4; formed C3–H4; ΔE +4.0 ± 0.7 kcal/mol; activation energy 87.2 ± 2.1 kcal/mol

NCN1/C(=N\O)C[CH2:3][O:2][CH2:1]1 → NCN(/C(C[CH3:3])=N\O)[CH:1]=[O:2] (rearrangement): broken C1–H4, O2–C3; formed C3–H4; ΔE -13.9 ± 0.7 kcal/mol; activation energy 88.8 ± 2.1 kcal/mol

CO[C@H]1[C@](C)(Cl)C[NH:3][CH2:2][O:1]1 → CO[C@@H]([C@](C)(Cl)C[N:3]=[CH2:2])[OH:1] (rearrangement): broken O1–C2, N3–H4; formed O1–H4; ΔE +11.0 ± 0.7 kcal/mol; activation energy 57.7 ± 0.7 kcal/mol

CB(N)N[SH:3].F[C:1]1=[N:2]CC1S → CB(N)N[S:3][C@@:1]1(F)[C@H](S)C[NH:2]1 (addition): broken S3–H4; formed C1–S3, N2–H4; ΔE -25.2 ± 0.8 kcal/mol; activation energy 27.1 ± 0.8 kcal/mol

CB(N)N[SH:3].SC1CN=[C:2]1[F:1] → CB(N)N[S:3][C:2]1=NCC1S.[FH:1] (exchange): broken F1–C2, S3–H4; formed F1–H4, C2–S3; ΔE -14.3 ± 0.8 kcal/mol; activation energy 39.4 ± 0.8 kcal/mol

C[C:1]1([CH3:2])N=C(C#N)C(=O)[O:3]1 → C[C:1](/N=C(/C#N)C(=O)[OH:3])=[CH2:2] (rearrangement): broken C1–O3, C2–H4; formed O3–H4; ΔE +22.1 ± 0.7 kcal/mol; activation energy 54.3 ± 0.7 kcal/mol

C[C:1]1([CH3:2])N=C(C#N)[C:3](=O)[O:4]1 → C/[C:1](=N/C(C#N)=[C:3]=O)[O:4][CH3:2] (rearrangement): broken C1–C2, C3–O4; formed C2–O4; ΔE +39.4 ± 0.7 kcal/mol; activation energy 92.5 ± 0.7 kcal/mol

C[C:1]1([CH3:2])N=C(C#N)[C:3](=O)[O:4]1 → C[C:1](/N=C(/C#N)[C:3](=O)[CH3:2])=[O:4] (rearrangement): broken C1–C2, C3–O4; formed C2–C3; ΔE +17.8 ± 0.7 kcal/mol; activation energy 105.1 ± 0.7 kcal/mol

C[C:1](C)([OH:2])[O:3]/C(O)=[CH:4]/F → C[C:1](C)=[O:2].OC(=[O:3])[CH2:4]F (loss of acetone): broken C1–O3, O2–H5; formed C4–H5; ΔE -17.8 ± 0.6 kcal/mol; activation energy 20.5 ± 0.6 kcal/mol

C[C:1](O)([CH3:2])[O:3]/C(O)=[CH:4]/F → C[C:1](O)=[CH2:2].OC(=[O:3])[CH2:4]F (fragmentation): broken C1–O3, C2–H5; formed C4–H5; ΔE -6.8 ± 0.6 kcal/mol; activation energy 35.3 ± 0.7 kcal/mol

C[C:1](C)([OH:2])[O:3]/C(O)=C/F → C[C:1](C)=[O:2].OC(=CF)[OH:3] (loss of acetone): broken C1–O3, O2–H4; formed O3–H4; ΔE +8.4 ± 0.6 kcal/mol; activation energy 43.6 ± 0.6 kcal/mol

CC(C)(O)[O:1]/[C:2](=C/F)[OH:3] → CC(C)(O)[OH:1].FC=[C:2]=[O:3] (fragmentation): broken O1–C2, O3–H4; formed O1–H4; ΔE +22.9 ± 0.6 kcal/mol; activation energy 47.7 ± 0.6 kcal/mol

CC(C)(O)[O:1]/[C:2]([OH:3])=[CH:4]/[F:5] → CC(C)(O)[O:1][CH:4]=[C:2]=[O:3].[FH:5] (loss of hydrogen fluoride): broken O1–C2, O3–H6, C4–F5; formed O1–C4, F5–H6; ΔE +14.2 ± 0.6 kcal/mol; activation energy 54.3 ± 0.6 kcal/mol

CC(C)(O)O/C([OH:1])=[CH:2]/F → CC(C)(O)OC(=[O:1])[CH2:2]F ([1,3] hydrogen shift): broken O1–H3; formed C2–H3; ΔE -28.1 ± 0.6 kcal/mol; activation energy 55.6 ± 0.6 kcal/mol

CN(C)[CH2:2]C(=O)/N=[CH:1]/C → C[N+](C)=[CH:2]/C([O-])=N\[CH2:1]C ([1,4] hydrogen shift): broken C2–H3; formed C1–H3; ΔE +24.5 ± 0.6 kcal/mol; activation energy 44.8 ± 0.7 kcal/mol

CN(C)CC(=O)/[N:2]=C/[CH3:1] → CN(C)CC(=O)[NH:2]C=[CH2:1] ([1,3] hydrogen shift): broken C1–H3; formed N2–H3; ΔE -9.8 ± 0.6 kcal/mol; activation energy 70.2 ± 0.6 kcal/mol

CN(CC(=O)/[N:2]=[CH:1]/C)[CH3:3] → CN1CC(=O)[NH:2][CH:1](C)[CH2:3]1 (rearrangement): broken C3–H4; formed C1–C3, N2–H4; ΔE -27.1 ± 0.6 kcal/mol; activation energy 87.3 ± 0.7 kcal/mol

CC[CH2:1]C#[C:2]Br.N[C:3]#[C:4]OCO → CC[CH:1]=C=[C:2](Br)/[C:4](OCO)=[CH:3]/N (addition): broken C1–H5; formed C2–C4, H5–C3; ΔE -61.2 ± 0.8 kcal/mol; activation energy 34.8 ± 0.8 kcal/mol

CCC[C:1]#[C:2]Br.NC#COC[OH:3] → CCC/[C:1](=[CH:2]\Br)[O:3]COC#CN (addition): broken O3–H4; formed C1–O3, C2–H4; ΔE -32.7 ± 0.8 kcal/mol; activation energy 46.8 ± 0.8 kcal/mol

CCC[C:1]#[C:2]Br.NC#COC[OH:3] → CCC/[CH:1]=[C:2](\Br)[O:3]COC#CN (addition): broken O3–H4; formed C1–H4, C2–O3; ΔE -33.7 ± 0.8 kcal/mol; activation energy 52.6 ± 0.8 kcal/mol